Calculated relative energies of isomers, kcal/mol (gas phase, electronic energies; best shapes found)

isomer,energy
CSSCc1cccs1,0.0
CSCSc1cccs1,8.2 ± 0.6
CSS/C=C1/C=CCS1,13.6 ± 0.6
CSSC=C=C/C=C\S,49.2 ± 0.7
C1=C[C@@H]2CSSC[C@@H]1S2,59.1 ± 0.6

isomer,energy
NCSSCCc1ccccc1,0.0
NCSSCC=C1C=CCC=C1,28.3 ± 0.8
NCSSC1CC12C=CCC=C2,38.4 ± 0.8

isomer,energy
CO[C@@H]1O[C@@H](C)OC[C@H]1C,0.0
C=C(C)[C@@H](OC)O[C@@H](C)O,12.9 ± 0.4
CO/C=C(\C)COC(C)O,17.3 ± 0.4

isomer,energy
O=C(F)[C@H]1CC[C@@H](Cl)C1,0.0
O[C@@H](F)C1=C[C@H](Cl)CC1,19.4 ± 0.6
O[C@@H](F)C1=CC[C@@H](Cl)C1,19.5 ± 0.6
F[C@@H]1O[C@]12CC[C@@H](Cl)C2,33.5 ± 0.6